Isomers by computed energy, kcal/mol (gas phase, electronic energies; best shapes found; from a machine-learned potential, ±0.6 kcal/mol)

CC(O)C(F)(F)C=S  0.0
O[C@H]1C[C@@H](S)C1(F)F  1.6
C[C@H]1O[C@H](S)C1(F)F  5.6

C1=NC2CCNCN2C1  0.0
C=CNCN1C=NCC1  9.6
C=NCCC1N=CCN1  11.5
C=NCN1CC=NC1C  14.0
C=CC1N=CCN1CN  15.3
C1=N\C/C=N/CNCC/1  24.7
C1=N\C2CN2CNCC/1  32.5
C1=N/C/C=N/CNCC/1  32.6

CCC(C=O)CCl  0.0
CC/C(=C\Cl)CO  10.2
CCC1(CCl)CO1  18.7
CC[C@H]1[C@@H](O)[C@@H]1Cl  19.2

C=C1[C@]2(C)CC=C[C@@]1(O)CO2  0.0
C=C1C(=O)C=CCC1(C)OC  0.7
C=C1C(O)=CC=CC1(C)OC  11.1